Calculated reactions, lowest barriers found (gas phase, electronic energies; relative to separate molecules; products apart, ions in contact; closed-shell steps only; machine-learned potential)

**C=C(NC)SC.NNN1ONC1=O**

| product | barrier (kJ/mol) | reaction energy (kJ/mol) |
|---|---|---|
| C/[NH+]=C(\C)SC.NNN1ON=C1[O-] | 65 ± 4 | -21 ± 4 |


**CC1CCC(=C=O)C(O)=N1**

| product | barrier (kJ/mol) | reaction energy (kJ/mol) |
|---|---|---|
| CC1CCC(=C=O)C(=O)N1 | 140 ± 3 | -44 ± 3 |
| CC(CCC=C=O)N=C=O | 276 ± 3 | +31 ± 3 |
| C/C=N/C(O)=C=C=O.C=C | 306 ± 3 | +254 ± 3 |


**CCC1(S)NN1**

| product | barrier (kJ/mol) | reaction energy (kJ/mol) |
|---|---|---|
| CCC(=S)NN | 129 ± 2 | -105 ± 2 |
| CC/C(S)=[NH+]/[NH-] | 200 ± 2 | +17 ± 2 |
| CCC(=N)NS | 203 ± 9 | -128 ± 2 |
| CCC1=NN1.S | 266 ± 2 | +117 ± 2 |


**C/C=C1\NCO1.COC1C2=C1C2**

| product | barrier (kJ/mol) | reaction energy (kJ/mol) |
|---|---|---|
| CO[C@@H]1[C@@]23C[C@@]12[C@@]1(NCO1)[C@H]3C | 8 ± 4 | -263 ± 4 |


**CC(C)=C(NN)C(C)N**

| product | barrier (kJ/mol) | reaction energy (kJ/mol) |
|---|---|---|
| C=CC(NN)=C(C)C.N | 304 ± 3 | +53 ± 3 |


**CSNN(C)C**

| product | barrier (kJ/mol) | reaction energy (kJ/mol) |
|---|---|---|
| C[N+](C)(C)N[S-] | 294 ± 2 | +105 ± 2 |